Calculated reaction energies (gas phase, no zero-point energy; from a machine-learned potential, ±3 kJ/mol)

reaction, reaction energy (kJ/mol)
CC1=C=NC(OP)=NNC1>>C=[NH+][N-]/C(=N\C#CC)OP,+38
CC1=C=NC(OP)=NNC1>>CC1=C(/N=C(\N=N)OP)C1,+90
CC1=C=NC(OP)=NNC1>>CC1=C[N-]C23O[PH]2=[N+]3NC1,-156
CC1=C=NC(OP)=NNC1>>C=C(C)C1=NC1(N=N)OP,+26
CC1=C=NC(OP)=NNC1>>CC1(C#N)CNN=C1OP,-200